Calculated relative energies of isomers, kcal/mol (gas phase, electronic energies; best shapes found)

C=CC(C=O)CC(=C)C#N < C=C/C=C/OCC(=C)C#N < C=C(C#N)COC1C=CC1
0.0, 14.1 ± 0.7, 28.2 ± 0.7

C1=C[C@@H]2C[C@H](C1)CO2 < C=CCC(C=C)C=O < C=C/C=C\OCC=C < C=CCOC1C=CC1
0.0, 19.1 ± 0.3, 32.7 ± 0.3, 46.1 ± 0.3

C=C(C)C#C/C(N)=N\CO < C=C(C)C1=C=C(N)NCO1 < C=C(C)C1=C2C(N)N2CO1
0.0, 10.7 ± 0.7, 29.1 ± 0.7

OCCC1CC=COC1 < C=CCC(C=O)CCO < C=CCO/C=C\CCO
0.0, 6.0 ± 0.4, 23.9 ± 0.4

C/N=C(\O)CC(O)NC=O < O[C@]12C[C@H](NCO1)OCN2 < C=N[C@@]1(O)C[C@@H](O)NCO1 < C=NC(=O)CC(O)NCO < C=NC(O)CC(O)(O)N=C < C=NC(O)(CC=O)OCN
0.0, 14.6 ± 0.7, 18.8 ± 0.7, 21.8 ± 0.7, 27.1 ± 0.7, 30.4 ± 0.7

C=CCC(C=O)C(N)=O < C=CCO/C=C/C(N)=O < C=CCO/C=C/C(=N)O
0.0, 15.7 ± 0.6, 26.1 ± 0.6